Calculated barriers (gas phase, electronic energies; relative to separate molecules; from a machine-learned potential)

# COC1=C(C)CN1N

| product | barrier (kcal/mol) |
|---|---|
| C=C(C)/C(=N/N)OC | 20.7 ± 0.6 |
| COC1=[N+]([NH-])CC1C | 60.0 ± 0.6 |


# C=C(S)C(C)F.O=C1NCCN1

| product | barrier (kcal/mol) |
|---|---|
| C[C@H](F)[C@H](S)COC1=NCCN1 | 41.4 ± 0.8 |


# CC1N=C1N.CSSCS

| product | barrier (kcal/mol) |
|---|---|
| CSSCS[C@]1(N)N[C@H]1C | 24.3 ± 0.7 |


# COC/C=C\N=[N+]=[N-]

| product | barrier (kcal/mol) |
|---|---|
| COCC1C=N1.N#N | 32.9 ± 2.1 |
| CO/C=C/C=N\N=N | 46.8 ± 0.6 |
| C=CCN=[N+]=[N-].C=O | 52.7 ± 0.6 |